Computed reactions, easiest found (gas phase, electronic energies; reactants and products apart)

reaction, barrier, reaction energy (eV)
CC(C)/C=C\Br.O=C1CC12CC2 >> CC(C)=C[C@H](Br)O[C@H]1CC12CC2  1.88 ± 0.04  -0.91 ± 0.04
CC(C)/C=C\Br.O=C1CC12CC2 >> CC(C)C(CBr)OC1=CC12CC2  2.28 ± 0.04  +0.32 ± 0.04
CC(C)/C=C\Br.O=C1CC12CC2 >> CC(C)CC(Br)OC1=CC12CC2  2.37 ± 0.04  +0.31 ± 0.04
CC1=C(Br)C2CC2=NC1 >> C=C1C=C(Br)C2(C)CN12  0.62 ± 0.09  -0.69 ± 0.03
CC1=C(Br)C2CC2=NC1 >> C[C@H]1C=N[C@]23C[C@H]2[C@]13Br  2.54 ± 0.03  +0.12 ± 0.03
CSSC(C=O)CC(=S)S >> CSS[C@H]1C=C(S)S[C@@H]1O  1.71 ± 0.03  -0.01 ± 0.03
CSSC(C=O)CC(=S)S >> CSS[C@H]1CC(=S)S[C@H]1O  2.15 ± 0.03  -0.45 ± 0.03
CSSC(C=O)CC(=S)S >> CS.O=CC(=S)CC(=S)S  2.49 ± 0.03  +1.26 ± 0.03
CSSC(C=O)CC(=S)S >> CSSC1COSC(=S)C1  2.80 ± 0.03  +0.41 ± 0.03
CSSC(C=O)CC(=S)S >> CSSC(C=O)C=C(S)S  2.90 ± 0.03  +0.39 ± 0.03
CSSC(C=O)CC(=S)S >> CSS/C(=C\O)CC(=S)S  3.09 ± 0.03  +0.19 ± 0.03
CSSC(C=O)CC(=S)S >> C=C(S)S.CSSC=C=O  3.12 ± 0.03  +1.43 ± 0.03
CSSC(C=O)CC(=S)S >> CSSC(C)C=O.S=C=S  3.42 ± 0.03  -0.15 ± 0.03